[1,2] hydrogen shift: 15 computed examples (gas phase, electronic energies; closed-shell steps only; machine-learned potential)

(barrier, reaction energy; kcal/mol)
[O-]CC(F)(F)F | O[CH-]C(F)(F)F | 54.8 ± 0.5 | +24.1 ± 0.4
CN(C)C#CS | C[N+](C)=C=C[S-] | 39.7 ± 0.4 | +2.9 ± 0.4
CN(C)C[O-] | CN(C)[CH-]O | 62.3 ± 0.5 | +36.5 ± 2.0
COC(=O)C[O-] | CO/C([O-])=C/O | 46.3 ± 0.4 | +0.8 ± 0.2
C#CC[O-] | [CH-]=C=CO | 49.3 ± 0.3 | +9.2 ± 0.2
O=C(O)C[O-] | [O-]/C(O)=C/O | 43.3 ± 0.3 | +0.8 ± 0.2
C=C(C)C[O-] | [CH2-]/C(C)=C\O | 48.9 ± 0.3 | +11.0 ± 2.0
[O-]Cc1ccc(Cl)cc1 | O[CH-]c1ccc(Cl)cc1 | 47.8 ± 0.7 | +11.1 ± 0.6
C=CC[O-] | [CH2-]/C=C/O | 50.7 ± 0.2 | +17.8 ± 2.0
CC(C)(C)C[O-] | CC(C)(C)[CH-]O | 58.4 ± 0.3 | +34.5 ± 0.2
C#CC[O-] | [CH-]=CC=O | 30.4 ± 0.3 | -13.2 ± 0.2
Cc1ccc(C[O-])cc1 | Cc1ccc([CH-]O)cc1 | 48.7 ± 0.4 | +13.9 ± 0.4
[O-]Cc1ccc(C(F)(F)F)cc1 | O[CH-]c1ccc(C(F)(F)F)cc1 | 45.1 ± 0.9 | +4.0 ± 0.9
C[O-] | [CH2-]O | 57.5 ± 0.2 | +31.5 ± 2.0
CP(C)C[O-] | CP(C)[CH-]O | 54.7 ± 0.4 | +25.7 ± 0.4